Isomers by computed energy, kJ/mol (electronic energies, gas phase; best shapes found; from a machine-learned potential, ±1.5 kJ/mol)

isomer,energy
C=C/C(C=O)=C(\C)CC,0
C=CC(=C/O)/C(C)=C\C,21
C=CC1(C=O)[C@H](C)[C@H]1C,28
C=C/C(C)=C(/C=C)CO,47